Calculated reactions, lowest barriers found (gas phase, electronic energies; reactants and products apart; closed-shell steps only; machine-learned potential, ±0.6 kcal/mol)

Start: FB(F)F.FCOC(F)(F)F
1. FB(F)OC(F)(F)F.FCF; activation energy 54 kcal/mol, ΔE = 14 kcal/mol
2. F.FB(F)C(F)OC(F)(F)F; activation energy 79 kcal/mol, ΔE = 39 kcal/mol

Start: CC#CCF.FB(F)F
1. C/C(F)=C(\CF)B(F)F; activation energy 28 kcal/mol, ΔE = 2 kcal/mol
2. C/C(B(F)F)=C(/F)CF; activation energy 36 kcal/mol, ΔE = 7 kcal/mol

Start: FB(F)F.FCC(F)F
1. F.FB(F)C(F)C(F)F; activation energy 70 kcal/mol, ΔE = 37 kcal/mol
2. F.FCC(F)(F)B(F)F; activation energy 77 kcal/mol, ΔE = 39 kcal/mol

Start: COCCF.FB(F)F
1. C=COC.F.FB(F)F; activation energy 32 kcal/mol, ΔE = 7 kcal/mol  (loss of hydrogen fluoride)
2. COC(C)F.FB(F)F; activation energy 39 kcal/mol, ΔE = -13 kcal/mol
3. COC(F)CF.FBF; activation energy 65 kcal/mol, ΔE = 42 kcal/mol